Calculated reactions, lowest barriers found (gas phase, electronic energies; reactants and products apart; closed-shell steps only; machine-learned potential)

Start: C/N=C(\Cl)OCl.COC#CC#N

| product | barrier (kcal/mol) | reaction energy (kcal/mol) | kind |
|---|---|---|---|
| C=NC(Cl)(OCl)C(=N)C#COC | 42.6 ± 0.8 | 1.6 ± 0.8 | addition |

Start: CCCN(C=N)C(F)C#CN

| product | barrier (kcal/mol) | reaction energy (kcal/mol) | kind |
|---|---|---|---|
| CCCN1C=N[C@@H]([C]N)[C@@H]1F | 51.4 ± 0.8 | -3.2 ± 0.8 |  |
| CCCNC=N.N=C=C=CF | 65.0 ± 0.8 | 24.4 ± 0.8 |  |
| C=CC.NC#CC(F)/N=C/N | 65.3 ± 0.8 | 20.6 ± 0.8 | loss of propene |
| CCCN=C=N.NC=C=CF | 70.1 ± 0.8 | 19.6 ± 0.8 |  |

Start: C1=CC(Oc2ccccc2)C=CC1

| product | barrier (kcal/mol) | reaction energy (kcal/mol) | kind |
|---|---|---|---|
| O=C1C=CCC=C1.c1ccccc1 | 73.2 ± 2.1 | -4.2 ± 0.5 |  |
| C1=CC(Oc2ccccc2)=CCC1 | 112.8 ± 2.2 | -2.5 ± 0.5 | [1,3] hydrogen shift |

Start: CC1C=C1C=O.CN1SC1N

| product | barrier (kcal/mol) | reaction energy (kcal/mol) | kind |
|---|---|---|---|
| C[C@@H]1C=C1[C@H](O)N(C)SC=N | 34.3 ± 0.8 | -23.4 ± 0.8 |  |
| C[C@@H]1/C(=C/O)[C@H]1CN1S[C@H]1N | 56.5 ± 2.1 | -34.6 ± 0.8 | addition |

Start: C=C(C)C(=C)CCl

| product | barrier (kcal/mol) | reaction energy (kcal/mol) | kind |
|---|---|---|---|
| CC1=C(CCl)CC1 | 44.0 ± 0.5 | 6.6 ± 0.5 | ring closure (ring of 4) |
| C=C(C)/C(C)=C\Cl | 75.8 ± 0.5 | 1.6 ± 0.5 | [1,3] hydrogen shift |

Start: CS[C@H]1C=C[C@H](O)C=C1

| product | barrier (kcal/mol) | reaction energy (kcal/mol) | kind |
|---|---|---|---|
| C=S.OC1C=CC=CC1 | 42.1 ± 0.6 | 27.7 ± 0.6 |  |
| CS[C@@H]1C=C[C@H]2O[C@H]2C1 | 75.8 ± 0.6 | 13.8 ± 0.6 |  |
| CSC1C=C=CC=C1.O | 87.2 ± 0.7 | 55.1 ± 0.6 | loss of water |

Start: C=C(C(O)O)C(C)(N)CC

| product | barrier (kcal/mol) | reaction energy (kcal/mol) | kind |
|---|---|---|---|
| C=C(C=O)C(C)(N)CC.O | 44.6 ± 0.7 | 6.7 ± 0.7 | loss of water |
| C[C@@]1(C(O)O)CC[C@@]1(C)N | 100.7 ± 0.7 | 0.5 ± 0.7 |  |
| C=C(C(C)=N)C(O)O.CC | 104.8 ± 0.7 | 10.6 ± 0.7 | loss of ethane |

Start: CO/C(C)=C1\CCC1=N

| product | barrier (kcal/mol) | reaction energy (kcal/mol) | kind |
|---|---|---|---|
| CC(=O)C1(C)CCC1=N | 61.6 ± 2.1 | -21.7 ± 0.6 | [1,3] shift of a group |
| CO[C@@H]1C[C@]12CCC2=N | 76.8 ± 2.1 | 15.0 ± 0.6 |  |
| CC/C(C#N)=C(/C)OC | 84.4 ± 0.6 | -21.0 ± 0.6 |  |
| CO[C@]1(C)[C@@H]2C[C@H]1C2=N | 84.5 ± 0.7 | 28.9 ± 0.6 |  |